Computed reactions, easiest found (electronic energies, gas phase; relative to separate molecules; machine-learned potential)

C1=CCC=C1.O=C1C=CC(=O)C(O)=C1
* O=C1C(O)=CC(=O)[C@H]2[C@@H]1[C@@H]1C=C[C@H]2C1, ΔE -25.7 ± 0.6 kcal/mol, activation energy 11.2 ± 0.6 kcal/mol
* O=C1C=C[C@@]2(C=C1O)O[C@@H]1C=C[C@H]2C1, ΔE -2.8 ± 0.6 kcal/mol, activation energy 28.9 ± 0.6 kcal/mol
* O=C1CC(C2C=CC=C2)C(=O)C=C1O, ΔE -21.3 ± 0.6 kcal/mol, activation energy 34.5 ± 0.6 kcal/mol
* O=C1C=C(O)C2=C[C@@H]1[C@@H]1C=CC[C@@H]1O2, ΔE +38.0 ± 0.6 kcal/mol, activation energy 59.2 ± 0.6 kcal/mol
* O=C1C=CC2=C[C@@]1(O)[C@@H]1CC=C[C@@H]1O2, ΔE +40.7 ± 0.6 kcal/mol, activation energy 63.1 ± 0.6 kcal/mol
* O=C1C[C@@H]([C@H]2C=C=CC2)C(=O)C=C1O, ΔE +45.8 ± 2.1 kcal/mol, activation energy 92.2 ± 0.6 kcal/mol